Computed barriers and reaction energies (gas phase, electronic energies; products apart; closed-shell steps only; from a machine-learned potential)

reactant: CCC(C)N(SC=[CH2:1])[OH:2]
product: CCC(C)N(/[S+]=C\[CH3:1])[O-:2]
bonds: broken O2–H3; formed C1–H3
barrier: 1.32 ± 0.03 eV
reaction energy: 0.80 ± 0.03 eV

reactant: CCC(C)[N:3]([S:2]C=[CH2:1])[OH:4]
product: C([CH3:1])=[S:2].CCC(C)[N:3]=[O:4]
bonds: broken S2–N3, O4–H5; formed C1–H5
barrier: 1.35 ± 0.03 eV
reaction energy: 0.51 ± 0.03 eV

reactant: C=[CH:1][S:2]N(C(C)CC)[OH:3]
product: C=[CH2:1].CCC(C)[N+](=[S:2])[O-:3]
bonds: broken C1–S2, O3–H4; formed C1–H4
barrier: 2.08 ± 0.03 eV
reaction energy: 0.46 ± 0.03 eV

reactant: C=CS[N:1]([OH:2])[CH:3](C)CC
product: C=CS/[N:1]=[C:3](\C)CC.[OH2:2]
bonds: broken N1–O2, C3–H4; formed O2–H4
barrier: 2.35 ± 0.03 eV
reaction energy: -1.42 ± 0.03 eV

reactant: C=CS[N:1]([OH:2])[CH:3](C)[CH2:4]C
product: C=CS[N:1]([CH:3](C)[OH:2])[CH2:4]C
bonds: broken N1–O2, C3–C4; formed N1–C4, O2–C3
barrier: 3.47 ± 0.09 eV
reaction energy: -1.39 ± 0.03 eV


reactant: CC1CN(CBr)C=[C:1]=C1[NH2:2]
product: CC1CN(CBr)C=[CH:1]C1=[NH:2]
bonds: broken N2–H3; formed C1–H3
barrier: 1.20 ± 0.03 eV
reaction energy: -1.80 ± 0.03 eV

reactant: C[CH:1]1C(N)=C=[CH:4][N:3](CBr)[CH2:2]1
product: BrC[N:3]=[CH2:2].C/[CH:1]=C(\N)C#[CH:4]
bonds: broken C1–C2, N3–C4
barrier: 2.05 ± 0.03 eV
reaction energy: 0.98 ± 0.03 eV

reactant: C[CH:1]1[CH2:2][N:3](CBr)C=C=[C:4]1N
product: C[CH:1]=[CH2:2].N[C:4]#C/C=[N:3]/CBr
bonds: broken C1–C4, C2–N3
barrier: 2.62 ± 0.03 eV
reaction energy: 1.17 ± 0.03 eV

reactant: N[C:3]1=[C:2]=CN(CBr)CC1[CH3:1]
product: N[C@@:3]12[C@@H](CN(CBr)C=[CH:2]1)[CH2:1]2
bonds: broken C1–H4; formed C1–C3, C2–H4
barrier: 3.34 ± 0.09 eV
reaction energy: -0.98 ± 0.03 eV


reactant: C[C@H]1[C@H](C)O[C@H:1](C)[O:2][O:3]1
product: C[C@@H]([C@H](C)O[C:1](C)=[O:2])[OH:3]
bonds: broken C1–H4, O2–O3; formed O3–H4
barrier: 1.93 ± 0.09 eV
reaction energy: -2.99 ± 0.02 eV

reactant: C[C@H]1O[C@@H](C)[O:1][O:2][C@@H:3]1C
product: C[C@@H](O[C@@H](C)[OH:1])[C:3](C)=[O:2]
bonds: broken O1–O2, C3–H4; formed O1–H4
barrier: 2.01 ± 0.09 eV
reaction energy: -2.36 ± 0.02 eV

reactant: C[C@H:1]1[O:2][O:3][C@H:4](C)[C@@H:5](C)[O:6]1
product: C[CH:1]=[O:2].C[CH:4]=[O:3].C[CH:5]=[O:6]
bonds: broken C1–O6, O2–O3, C4–C5
barrier: 2.12 ± 0.09 eV
reaction energy: -0.96 ± 0.02 eV

reactant: C[C@H]1O[C@@H:1](C)[O:2][O:3][C@@H]1C
product: C[C@H]1O[C:1](C)([OH:2])[O:3][C@@H]1C
bonds: broken C1–H4, O2–O3; formed C1–O3, O2–H4
barrier: 2.59 ± 0.02 eV
reaction energy: -2.77 ± 0.02 eV

reactant: C[C@H]1O[C@@H](C)[O:1][O:2][C@@H:3]1C
product: C[C@H]1O[C@@H](C)[O:1][C@@:3]1(C)[OH:2]
bonds: broken O1–O2, C3–H4; formed O1–C3, O2–H4
barrier: 2.93 ± 0.02 eV
reaction energy: -2.63 ± 0.02 eV

reactant: C[C@H]1O[O:1][C@H:2](C)[C@@H:3](C)O1
product: CC(O[OH:1])O/[C:3](C)=[CH:2]/C
bonds: broken O1–C2, C3–H4; formed O1–H4
barrier: 3.60 ± 0.02 eV
reaction energy: 0.77 ± 0.02 eV


reactant: C[C@@]1(O)CC=[C:1]([O:2][Br:3])[C@@:4]1(C)N
product: C[C@@]1(O)CC=[C:1]([Br:3])[O:2][C@@:4]1(C)N
bonds: broken C1–C4, O2–Br3; formed C1–Br3, O2–C4
barrier: 1.34 ± 0.09 eV
reaction energy: -1.58 ± 0.03 eV

reactant: C[C@:1]1([OH:2])CC=C(OBr)[C@:3]1(C)N
product: C[C:1](C/C=C(/OBr)[CH:3](C)N)=[O:2]
bonds: broken C1–C3, O2–H4; formed C3–H4
barrier: 3.66 ± 0.03 eV
reaction energy: 0.36 ± 0.03 eV

reactant: C[C@@]1(N)C(OBr)=C[CH2:3][C@@:1]1(C)[OH:2]
product: CC(N)(/C(=C\[CH3:3])OBr)[C:1](C)=[O:2]
bonds: broken C1–C3, O2–H4; formed C3–H4
barrier: 3.69 ± 0.03 eV
reaction energy: 0.42 ± 0.03 eV